Calculated barriers (gas phase, electronic energies; machine-learned potential, ±0.3 kcal/mol)

reactant: O=[C:1]([OH:2])[O:3][CH:4]1C[CH2:5]1
product: C([CH:4]=[O:3])[CH3:5].O=[C:1]=[O:2]
bonds: broken C1-O3, O2-H6, C4-C5; formed C5-H6
barrier: 42.0 kcal/mol

reactant: O=[C:1]([OH:2])[O:3]C1CC1
product: C1CC1[OH:3].O=[C:1]=[O:2]
bonds: broken C1-O3, O2-H4; formed O3-H4
barrier: 43.2 kcal/mol

reactant: OC(=[O:1])[O:2][CH:3]1[CH2:4][CH2:5]1
product: OC([O:1][CH2:4][CH:3]=[CH2:5])=[O:2]
bonds: broken O2-C3, C4-C5; formed O1-C4
barrier: 54.7 kcal/mol

reactant: OC(=[O:1])[O:2][CH:3]1C[CH2:4]1
product: C1[CH:3]=[CH:4]1.OC([OH:1])=[O:2]
bonds: broken O2-C3, C4-H5; formed O1-H5
barrier: 62.0 kcal/mol

reactant: O=[C:1](O)[O:2][CH:3]1C[CH2:4]1
product: O=[C:1](O)[CH2:4]C[CH:3]=[O:2]
bonds: broken C1-O2, C3-C4; formed C1-C4
barrier: 77.6 kcal/mol